Calculated reaction path (electronic energies, gas phase; ±0.7 kcal/mol)

C#CC1CC(=C)S1 → C1=CCC2(C=1)CS2

Start (Å)
C 0.339 3.171 0.716
C 0.583 2.005 0.529
C 0.856 0.603 0.298
C -0.277 -0.397 0.650
C -0.260 -1.103 -0.683
C -0.827 -2.220 -1.123
S 0.814 0.061 -1.472
H 0.126 4.199 0.873
H 1.809 0.321 0.739
H -0.065 -1.029 1.511
H -1.215 0.131 0.814
H -0.684 -2.570 -2.135
H -1.452 -2.805 -0.463

Saddle point (Å), 83.7 kcal/mol above the start
C -0.234 1.523 -0.110
C 0.898 1.614 0.576
C 1.443 0.335 0.851
C 0.188 -0.543 1.014
C -0.311 -0.050 -0.373
C -1.323 -0.672 -1.166
S 1.169 -0.527 -1.303
H -1.028 2.211 -0.336
H 2.442 0.087 1.176
H 0.383 -1.613 1.032
H -0.435 -0.230 1.852
H -1.510 -0.285 -2.158
H -1.935 -1.484 -0.799

Product (Å), 31.0 kcal/mol from the start
C 0.022 1.451 -0.296
C 0.830 1.688 0.772
C 1.172 0.564 1.455
C 0.302 -0.567 0.957
C -0.100 -0.027 -0.444
C -1.177 -0.642 -1.251
S 0.474 -0.931 -1.939
H -0.613 2.147 -0.822
H 2.072 0.414 2.033
H 0.848 -1.507 0.915
H -0.606 -0.722 1.547
H -1.812 0.010 -1.835
H -1.664 -1.515 -0.838

Bond lengths, start to saddle to product (Å; atoms in order): C3–S7 1.85, 2.34, 3.77; C1–C5 4.54, 1.60, 1.49; C6–S7 2.83, 2.50, 1.81


FC/C(S)=N\CC[SiH3] → FCC(=S)NCC[SiH3] ([1,3] hydrogen shift)

Start (Å)
F -2.701 1.786 1.584
C -1.924 0.966 0.794
C -1.125 0.001 1.647
S -1.507 0.092 3.367
N -0.257 -0.817 1.216
C 0.049 -0.828 -0.211
C 1.355 -0.080 -0.476
Si 1.834 -0.073 -2.287
H -2.586 0.417 0.125
H -1.256 1.596 0.208
H -0.642 -0.885 3.662
H -0.754 -0.411 -0.828
H 0.163 -1.871 -0.505
H 2.152 -0.535 0.114
H 1.265 0.954 -0.130
H 1.899 -1.458 -2.798
H 0.821 0.665 -3.072
H 3.147 0.574 -2.473

Saddle point (Å), 29.9 kcal/mol above the start
F -1.021 2.525 2.442
C -0.662 1.656 1.442
C -0.906 0.234 1.862
S -1.567 -0.207 3.383
N -0.684 -0.854 1.184
C -0.211 -1.064 -0.179
C 0.657 0.017 -0.815
Si 1.263 -0.499 -2.516
H -1.257 1.893 0.560
H 0.393 1.810 1.221
H -1.209 -1.424 2.337
H -1.088 -1.252 -0.805
H 0.349 -2.001 -0.148
H 1.523 0.232 -0.184
H 0.102 0.948 -0.938
H 2.059 -1.738 -2.410
H 0.102 -0.754 -3.392
H 2.092 0.570 -3.104

Product (Å), -9.0 kcal/mol from the start
F -2.620 2.056 1.511
C -1.887 1.090 0.888
C -1.188 0.182 1.878
S -1.374 0.323 3.500
N -0.426 -0.773 1.310
C -0.025 -0.853 -0.086
C 1.263 -0.088 -0.389
Si 1.748 -0.143 -2.201
H -2.561 0.497 0.267
H -1.154 1.583 0.246
H 0.063 -1.354 1.973
H -0.842 -0.493 -0.707
H 0.103 -1.909 -0.327
H 2.078 -0.499 0.212
H 1.154 0.956 -0.085
H 1.890 -1.547 -2.636
H 0.692 0.497 -3.012
H 3.022 0.567 -2.406

Bond lengths, start to saddle to product (Å; atoms in order): S4–H11 1.34, 1.64, 2.68; N5–H11 2.48, 1.39, 1.01


CC#Cc1ccccn1.[OH-] → CC#Cc1c[c-]ccn1.O (hydrogen transfer between molecules)

Start (Å)
C 1.825 0.492 0.662
C 2.185 -0.765 1.146
C 1.301 -1.830 1.030
N 0.090 -1.746 0.468
C -0.259 -0.536 -0.001
C 0.566 0.588 0.077
C -1.559 -0.426 -0.612
C -2.639 -0.288 -1.134
C -3.943 -0.126 -1.770
H 2.529 1.359 0.751
H 3.151 -0.904 1.611
H 1.569 -2.811 1.405
H 0.212 1.529 -0.320
H -4.728 -0.593 -1.176
H -4.189 0.929 -1.884
H -3.953 -0.582 -2.759
O 3.787 2.426 1.139
H 4.065 3.271 0.774

Saddle point (Å), 3.2 kcal/mol above the start
C 1.899 0.473 0.745
C 2.197 -0.822 1.196
C 1.303 -1.875 1.043
N 0.103 -1.768 0.462
C -0.210 -0.537 0.017
C 0.638 0.568 0.140
C -1.499 -0.392 -0.613
C -2.573 -0.236 -1.146
C -3.875 -0.070 -1.785
H 2.771 1.530 0.891
H 3.147 -1.022 1.683
H 1.554 -2.869 1.402
H 0.284 1.516 -0.251
H -4.663 -0.533 -1.191
H -4.119 0.985 -1.903
H -3.887 -0.529 -2.773
O 3.589 2.445 1.063
H 3.345 3.126 0.432

Product (Å), 0.8 kcal/mol from the start
C 1.875 0.462 0.729
C 2.153 -0.847 1.176
C 1.261 -1.906 1.026
N 0.060 -1.806 0.448
C -0.249 -0.573 0.004
C 0.603 0.531 0.127
C -1.537 -0.425 -0.626
C -2.612 -0.263 -1.160
C -3.912 -0.093 -1.800
H 3.072 1.795 0.991
H 3.100 -1.068 1.664
H 1.518 -2.899 1.389
H 0.229 1.471 -0.272
H -4.702 -0.555 -1.208
H -4.155 0.963 -1.917
H -3.926 -0.551 -2.789
O 3.753 2.544 1.133
H 3.474 3.203 0.497

Changing bonds at start, saddle and product (Å; atoms numbered as listed): C1–H10 1.12, 1.38, 1.81; H10–O17 1.70, 1.24, 1.02